[R][SiH2]Cl with 1-methoxybutadiene (addition): computed barriers against R (gas phase, electronic energies; relative to separate molecules; lowest routes found; from a machine-learned potential, ±0.03 eV)

R = methoxycarbonyl: C=C/C=C/OC.COC(=O)[SiH2]Cl → C/C=C\[C@H](OC)[Si@H](Cl)C(=O)OC

R,barrier / eV,reaction energy / eV
methoxycarbonyl,1.28,-1.04
fluoro,1.35,-0.97
oxiranyl,1.36,-1.03
hydroxymethyl,1.39,-1.05
propynyl,1.39,-1.00
dimethylamino,1.50,-0.98